Retro-[2+2] cycloaddition, calculated (gas phase, electronic energies; products apart; closed-shell steps only)

barrier, reaction energy in kcal/mol
OB(O)C1CCO1>>C=CB(O)O.C=O  59 ± 1  9 ± 1
CN(N1CCP1)C(N)(N)ON>>C=C.CN(N=P)C(N)(N)ON  60 ± 1  18 ± 1
CC[C@@](C)(OC)[C@@H]1CCN1>>C=CC(C)(CC)OC.C=N  60 ± 2  15 ± 1
c1cc(C2CCO2)ccn1>>C=C.O=Cc1ccncc1  63 ± 1  6 ± 1
OC1CC(CF)=N1>>C=CO.N#CCF  63 ± 1  4 ± 1
OB(O)C1CCO1>>C=C.O=CB(O)O  64 ± 1  10 ± 1
COCC1CCO1>>C=C.COCC=O  65 ± 1  8 ± 1
C#CC#CC1(S)CCO1>>C#CC#CC(=O)S.C=C  65 ± 1  0 ± 1
C1C[C@@H]([C@@H]2CO2)O1>>C=CC1CO1.C=O  65 ± 2  12 ± 1
FC(F)(F)C1CCO1>>C=C.O=CC(F)(F)F  70 ± 1  15 ± 1